Calculated relative energies of isomers, kcal/mol (gas phase, no zero-point energy; best shapes found; ±0.6 kcal/mol)

CC1=CO[C@](C)(CCl)[C@H]1C < C[C@H]1[C@H](O)C/C(=C/Cl)[C@H]1C < C[C@H]1C(=O)[C@](C)(CCl)[C@H]1C ≈ C=C1[C@@H](C)[C@@H](C)CO[C@@H]1Cl < C/C(=C/Cl)[C@@H](C)[C@@H](C)C=O < C/C=C\OC(Cl)/C(C)=C/C
0, 1, 3, 3, 7, 23

CC1=C(C(=O)Cl)OCC1 < CC(=O)C1=C(Cl)CCO1 < O=C[C@@]12C[C@]1(Cl)CCO2 ≈ CC1(Cl)CCOC1=C=O
0, 8, 22, 22

CC1=CSC(C)(N)CO1 < CC1CSCC(=N)CO1 < CC(=N)COC(C)C=S ≈ C=C(N)CO/C(C)=C\S < C=C(N)COC(C)C=S
0, 8, 23, 23, 25

CC1(N)CSC=NN1 < CC(=N)CS/C=N\N < CC(=N)CSCN=N < [C-]#[N+]NC(C)(N)CS < CC1([NH3+])CSC=N[N-]1
0, 14, 24, 34, 50